Isomers, calculated energies in kcal/mol (gas phase, no zero-point energy; best shapes found; machine-learned potential)

| isomer | energy |
|---|---|
| C/C(=N/OC(F)(F)F)c1ccncc1 | 0.0 |
| FC(F)(F)ON1CC1c1ccncc1 | 22.9 ± 1.0 |
| FC(F)(F)O/N=C/C=C1/C=CN=CC1 | 27.2 ± 1.0 |

| isomer | energy |
|---|---|
| CC(=O)C1CN1C(F)(F)F | 0.0 |
| O=CCC1CN1C(F)(F)F | 5.6 ± 0.7 |
| C/C(=N/C(F)(F)F)C1CO1 | 11.9 ± 0.7 |
| FC(F)(F)NC/C=C1\CO1 | 24.5 ± 0.7 |
| FC(F)=NC[C@@H](F)[C@H]1CO1 | 26.1 ± 0.7 |
| OC/C=C1\CN1C(F)(F)F | 27.8 ± 0.7 |
| FC(F)(F)N1C[C@@H]1[C@H]1CO1 | 27.8 ± 0.7 |
| C=[N+]([CH-]C1CO1)C(F)(F)F | 60.4 ± 0.7 |
| [O-]C1C[N+]2(C(F)(F)F)CC12 | 74.5 ± 0.7 |

| isomer | energy |
|---|---|
| CC(=N)C1=CCC=N1 | 0.0 |
| C=C(N)C1=NCC=C1 | 0.2 ± 0.6 |
| C=C(N)C1=CCC=N1 | 4.7 ± 0.6 |
| [CH]/N=C(\C=C)C(=C)N | 52.6 ± 0.6 |

| isomer | energy |
|---|---|
| C1=NCCC1 | 0.0 |
| C=C/N=C/C | 14.2 ± 0.4 |
| C=C/N=C\C | 17.9 ± 0.4 |
| C=CN1CC1 | 35.4 ± 0.4 |
| [CH-]=C[NH+]1CC1 | 101.8 ± 0.4 |

| isomer | energy |
|---|---|
| CC1OCC=C1C=O | 0.0 |
| C[C@@H]1OC[C@@H]2C(=O)[C@H]12 | 20.7 ± 0.3 |
| C[C@@H]1OCC=C2O[C@@H]21 | 52.7 ± 0.3 |

| isomer | energy |
|---|---|
| CC=C=CSC(C)SN | 0.0 |
| C/C=C1\[CH-]SC(C)S[NH2+]1 | 26.7 ± 0.6 |
| C/C=C1/[CH-]SC(C)S[NH2+]1 | 29.2 ± 0.6 |